[1,3] hydrogen shift, calculated (gas phase, electronic energies; closed-shell steps only; ±2 kJ/mol)

(barrier, reaction energy; kJ/mol)
CC/C=N/C1CC1 → C/C=C/NC1CC1: 293, +22
O=C(O)CC(=O)OCCl → O=C(C=C(O)O)OCCl: 275, +28
CCOCC(C)N → CCO[CH-]C(C)[NH3+]: 305, +292
CS(=O)CN(C#[NH+])[B-](F)(F)F → C[S+](O)[CH-]N(C#[NH+])[B-](F)(F)F: 205, +105
CS(=O)OC(=O)CC(=O)O → CS(=O)OC(=O)C=C(O)O: 276, +37
C=C/C(N)=C\CS → C=CC(=N)CCS: 268, -8